Loss of water: 10 computed examples (electronic energies, gas phase; products apart; closed-shell steps only; from a machine-learned potential, ±0.6 kcal/mol)

barrier, reaction energy in kcal/mol
CC(O)/C(=C\S)CO → C/C=C(/C=S)CO.O: 32, 7
C[C@](F)(CO)[C@H](N)O → CC(F)(C=N)CO.O: 56, 14
C=CN1[C@H](C)C[C@@]1(C)O → C=CN1C(=C)CC1C.O: 57, 17
CC/C(=C/C(=O)O)CC#N → CC/C(C=C=O)=C\C#N.O: 57, 33
CCN(O)CC=C=N → CC/N=C\C=C=N.O: 62, -26
CNC(C)N(C)O → C/N=C(/C)NC.O: 62, -33
C=NC(O)C#CC → C=C=C=CN=C.O: 69, 22
CN[Si@H](S)/C(F)=C/[C@H](O)Br → CN[SiH](S)C(F)=C=CBr.O: 79, 30
C=C(O)C(C)(S)NC → C#CC(C)(S)NC.O: 84, 34
CC(F)C1(O)CC1 → CC(F)=C1CC1.O: 87, 24